Easiest reactions found, calculated (gas phase, no zero-point energy; products apart; machine-learned potential, ±0.6 kcal/mol)

reaction, reaction energy, barrier (kcal/mol)
N#CCCS(=O)(=O)O>>N=C1CCS(=O)(=O)O1,3,43
N#CCCS(=O)(=O)O>>C=CC#N.O=S(O)O,27,60
N#CCCS(=O)(=O)O>>N#CCC=S(=O)(O)O,50,69
N#CCCS(=O)(=O)O>>N#CCC=S(=O)=O.O,45,70
N#CCCS(=O)(=O)O>>CCC#N.O=S(=O)=O,24,74